Computed reactions and their energies (gas phase, no zero-point energy; products apart; closed-shell steps only; from a machine-learned potential)

Reactant: Cc1ccc(NCC(=O)O)cc1
Product: CC1=CC2C(=NCC2(O)O)C=C1
Reaction energy: 127 ± 4 kJ/mol

Reactant: Cc1ccc(NCC(=O)O)cc1
Product: Cc1ccc(NC=C=O)cc1.O
Reaction energy: 170 ± 4 kJ/mol

Reactant: Cc1ccc(NCC(=O)O)cc1
Product: CC1=C[C@H]2C3=C[C@@H]1O[C@]2(O)CN3
Reaction energy: 301 ± 4 kJ/mol

Reactant: Cc1ccc(NCC(=O)O)cc1
Product: C=Nc1ccc(C)cc1.O=CO
Reaction energy: 114 ± 4 kJ/mol

* * *

Reactant: COc1ccc(NCC(=O)O)cc1
Product: C=C(O)OC1C=C(OC)C=CC1=N
Reaction energy: 229 ± 4 kJ/mol

Reactant: COc1ccc(NCC(=O)O)cc1
Product: C=Nc1ccc(OC)cc1.O.[C-]#[O+]
Reaction energy: 145 ± 4 kJ/mol

Reactant: COc1ccc(NCC(=O)O)cc1
Product: CNc1ccc(OC)cc1.O=C=O
Reaction energy: -18 ± 4 kJ/mol

* * *

Reactant: O=C(O)CNC(F)(F)F
Product: F.O=C1CNC(F)(F)O1
Reaction energy: 44 ± 3 kJ/mol

Reactant: O=C(O)CNC(F)(F)F
Product: F.O=C(O)CN=C(F)F
Reaction energy: 97 ± 3 kJ/mol

Reactant: O=C(O)CNC(F)(F)F
Product: OC1(O)CN1C(F)(F)F
Reaction energy: 165 ± 3 kJ/mol

Reactant: O=C(O)CNC(F)(F)F
Product: C=NC(F)(F)F.O.[C-]#[O+]
Reaction energy: 167 ± 3 kJ/mol

Reactant: O=C(O)CNC(F)(F)F
Product: OC(O)=CNC(F)(F)F
Reaction energy: 110 ± 3 kJ/mol

Reactant: O=C(O)CNC(F)(F)F
Product: O.O=C=CNC(F)(F)F
Reaction energy: 180 ± 3 kJ/mol

Reactant: O=C(O)CNC(F)(F)F
Product: CNC(F)(F)F.O=C=O
Reaction energy: -23 ± 3 kJ/mol

* * *

Reactant: O=C(O)CNCO
Product: C=O.NCC(=O)O
Reaction energy: 73 ± 2 kJ/mol

Reactant: O=C(O)CNCO
Product: OC1(O)CNCO1
Reaction energy: 32 ± 2 kJ/mol

Reactant: O=C(O)CNCO
Product: O.O=C1CNCO1
Reaction energy: 33 ± 2 kJ/mol

Reactant: O=C(O)CNCO
Product: C=NCC(=O)O.O
Reaction energy: 56 ± 2 kJ/mol

Reactant: O=C(O)CNCO
Product: C=C(O)O.N=CO
Reaction energy: 114 ± 2 kJ/mol

Reactant: O=C(O)CNCO
Product: CNCO.O=C=O
Reaction energy: -14 ± 2 kJ/mol

Reactant: O=C(O)CNCO
Product: OCNC=C(O)O
Reaction energy: 96 ± 2 kJ/mol

* * *

Reactant: CC(C)NCC(=O)O
Product: C=NC(C)C.O.[C-]#[O+]
Reaction energy: 138 ± 2 kJ/mol

Reactant: CC(C)NCC(=O)O
Product: C=C(O)O.CC(C)=N
Reaction energy: 141 ± 2 kJ/mol

Reactant: CC(C)NCC(=O)O
Product: CNC(C)C.O=C=O
Reaction energy: -15 ± 2 kJ/mol

Reactant: CC(C)NCC(=O)O
Product: CC(C)NC=C(O)O
Reaction energy: 87 ± 2 kJ/mol

Reactant: CC(C)NCC(=O)O
Product: CC(C)NC=C=O.O
Reaction energy: 177 ± 2 kJ/mol

Reactant: CC(C)NCC(=O)O
Product: CC1CC(=O)CN1.O
Reaction energy: 66 ± 2 kJ/mol

Reactant: CC(C)NCC(=O)O
Product: CC1CC(O)(O)CN1
Reaction energy: 41 ± 2 kJ/mol

Reactant: CC(C)NCC(=O)O
Product: C.C/C=N/CC(=O)O
Reaction energy: 59 ± 2 kJ/mol

Reactant: CC(C)NCC(=O)O
Product: CC1(C)NCC1(O)O
Reaction energy: 108 ± 2 kJ/mol

* * *

Reactant: CC(=O)NNCC(=O)O
Product: C/C(O)=N/NC=C(O)O
Reaction energy: 116 ± 3 kJ/mol

Reactant: CC(=O)NNCC(=O)O
Product: C/C(O)=N\NCC(=O)O
Reaction energy: 39 ± 3 kJ/mol

Reactant: CC(=O)NNCC(=O)O
Product: CC1=NNCC(O)(O)O1
Reaction energy: 50 ± 3 kJ/mol

Reactant: CC(=O)NNCC(=O)O
Product: CC(=O)NNC=C(O)O
Reaction energy: 97 ± 3 kJ/mol

Reactant: CC(=O)NNCC(=O)O
Product: CC(N)=O.N=CC(=O)O
Reaction energy: -22 ± 3 kJ/mol

Reactant: CC(=O)NNCC(=O)O
Product: CNNC(C)=O.O=C=O
Reaction energy: -23 ± 3 kJ/mol

Reactant: CC(=O)NNCC(=O)O
Product: C.O=C=NNCC(=O)O
Reaction energy: 104 ± 3 kJ/mol

* * *

Reactant: CC#CNCC(=O)O
Product: C/C=C1\NCC(=O)O1
Reaction energy: -109 ± 2 kJ/mol

Reactant: CC#CNCC(=O)O
Product: C=C(O)OC(C)=C=N
Reaction energy: 88 ± 2 kJ/mol

Reactant: CC#CNCC(=O)O
Product: CC=C=NCC(=O)O
Reaction energy: -45 ± 2 kJ/mol

Reactant: CC#CNCC(=O)O
Product: CC1=C=NCC1(O)O
Reaction energy: 201 ± 9 kJ/mol

Reactant: CC#CNCC(=O)O
Product: CC#CNC=C(O)O
Reaction energy: 96 ± 2 kJ/mol

Reactant: CC#CNCC(=O)O
Product: CC(=C=N)C1(O)CO1
Reaction energy: 92 ± 2 kJ/mol

* * *

Reactant: O=C(O)CNCCl
Product: C=NCC(=O)O.Cl
Reaction energy: 81 ± 2 kJ/mol

Reactant: O=C(O)CNCCl
Product: OC1(O)CN1CCl
Reaction energy: 164 ± 2 kJ/mol

Reactant: O=C(O)CNCCl
Product: C=NCCl.O[C]O
Reaction energy: 292 ± 2 kJ/mol

Reactant: O=C(O)CNCCl
Product: C=C(O)O.N=CCl
Reaction energy: 164 ± 2 kJ/mol

Reactant: O=C(O)CNCCl
Product: OC(O)=CNCCl
Reaction energy: 113 ± 2 kJ/mol

Reactant: O=C(O)CNCCl
Product: O.O=C=CNCCl
Reaction energy: 175 ± 2 kJ/mol

Reactant: O=C(O)CNCCl
Product: O=C(O)CCNCl
Reaction energy: 87 ± 2 kJ/mol